[R]C=CC(Cl)C=O ([1,3] hydrogen shift): calculated barriers for 6 substituents R (gas phase, no zero-point energy; closed-shell steps only; lowest routes found; machine-learned potential, ±2 kJ/mol)

R = methoxy: CO/C=C/C(Cl)C=O → CO/C=C/C(Cl)=C\O

| R | barrier relative to R = H (kJ/mol) | reaction energy (kJ/mol) |
|---|---|---|
| acetyl | -23 | 7 |
| H | 0 | 16 |
| difluoromethyl | 1 | 8 |
| chloromethyl | 4 | 12 |
| dimethylamino | 5 | 16 |
| methoxy | 18 | 19 |
(R = H: 292 kJ/mol)